Calculated reactions, lowest barriers found (electronic energies, gas phase; reactants and products apart; closed-shell steps only)

C=C(CO)[C@@H](O)[C@@H](C)O
→ C/C(=C/O)CO.CC=O: activation energy 1.95 ± 0.02 eV, ΔE +0.46 ± 0.02 eV
→ C[C@@H](O)[C@@H]1O[C@@]1(C)CO: activation energy 2.90 ± 0.02 eV, ΔE +0.24 ± 0.02 eV
→ C=CC(O)C(=C)CO.O: activation energy 3.10 ± 0.02 eV, ΔE +0.73 ± 0.02 eV
→ C=C(/C=C(\C)O)CO.O: activation energy 3.42 ± 0.02 eV, ΔE +0.36 ± 0.02 eV
→ C=CCO.CC(O)C=O: activation energy 3.78 ± 0.02 eV, ΔE +0.72 ± 0.02 eV
→ C=C(C=O)CO.CCO: activation energy 3.92 ± 0.02 eV, ΔE +0.62 ± 0.02 eV
→ C.C=C(CO)C(O)C=O: activation energy 3.95 ± 0.02 eV, ΔE +0.54 ± 0.02 eV


CCOC(=N)F.OC1(P)CCS1
→ CCO[C@@H](F)NP[C@@]1(O)CCS1: activation energy 2.76 ± 0.04 eV, ΔE -0.84 ± 0.04 eV
→ CCOC=N.OC1(PF)CCS1: activation energy 3.12 ± 0.04 eV, ΔE -0.72 ± 0.04 eV
→ CCOPC1(O)CCS1.N=CF: activation energy 3.27 ± 0.04 eV, ΔE -0.19 ± 0.04 eV


S=C1CC12C=COC2
→ C=C([S-])C1=CC=[O+]C1: activation energy 0.51 ± 0.02 eV, ΔE +0.06 ± 0.09 eV
→ C=C1SC12C=COC2: activation energy 0.55 ± 0.02 eV, ΔE -0.58 ± 0.02 eV


C[C@@H](C1=CC1)[C@H](N)CO
→ CC=C1CC1.N=CCO: activation energy 1.99 ± 0.03 eV, ΔE +0.13 ± 0.03 eV
→ C[C@@H]1[C@H](N)COC12CC2: activation energy 2.55 ± 0.03 eV, ΔE -1.45 ± 0.03 eV
→ C[C@@H](C1=CC1)[C@H]([NH3+])[CH-]O: activation energy 3.14 ± 0.03 eV, ΔE +2.96 ± 0.03 eV
→ CC(C=N)C1=CC1.CO: activation energy 3.47 ± 0.09 eV, ΔE +0.92 ± 0.03 eV
→ C=O.CC(CN)C1=CC1: activation energy 3.58 ± 0.09 eV, ΔE +0.86 ± 0.03 eV
→ C[C@@H]1[C@@H](CO)NC12CC2: activation energy 3.64 ± 0.03 eV, ΔE -0.79 ± 0.03 eV


CC(=O)[C@@H]1NCC[C@@H]1C
→ C=C(O)[C@@H]1NCC[C@@H]1C: activation energy 3.06 ± 0.03 eV, ΔE +0.39 ± 0.03 eV
→ C/C(O)=C/C(C)CC=N: activation energy 3.08 ± 0.03 eV, ΔE +0.71 ± 0.03 eV
→ C/C(O)=C1\NCCC1C: activation energy 3.13 ± 0.03 eV, ΔE +0.45 ± 0.03 eV
→ CC(=O)[C@@H]1[NH2+]C[CH-][C@@H]1C: activation energy 3.43 ± 0.03 eV, ΔE +3.17 ± 0.03 eV
→ CC(=O)C1[NH2+]CC[C-]1C: activation energy 3.53 ± 0.03 eV, ΔE +3.22 ± 0.03 eV
→ C=NC(C(C)=O)C(C)C: activation energy 4.64 ± 0.03 eV, ΔE +0.57 ± 0.03 eV
→ CCCC/N=C/C(C)=O: activation energy 4.74 ± 0.03 eV, ΔE +0.44 ± 0.03 eV


N[C@@H]1C[C@@H]1C=C=S
→ N=CC/C=C\C=S: activation energy 1.33 ± 0.02 eV, ΔE -0.62 ± 0.02 eV
→ NC1CC=CC1=S: activation energy 1.75 ± 0.09 eV, ΔE -1.51 ± 0.02 eV
→ NC1C=CC(=S)C1: activation energy 2.12 ± 0.09 eV, ΔE -1.45 ± 0.02 eV